Calculated reaction energies (electronic energies, gas phase; products apart; ±0.3 kcal/mol)

Reactant: CO/C=C/CCO
Product: C=CCOC.C=O
Reaction energy: 25.7 kcal/mol

Reactant: CO/C=C/CCO
Product: C=C/C=C/OC.O
Reaction energy: 8.6 kcal/mol

Reactant: CO/C=C/CCO
Product: COCC1CCO1
Reaction energy: 13.3 kcal/mol

Reactant: CO/C=C/CCO
Product: C/C=C/OC.C=O
Reaction energy: 19.6 kcal/mol